[4+2] cycloaddition: 6 computed examples (gas phase, electronic energies; relative to separate molecules; from a machine-learned potential, ±0.8 kcal/mol)

(barrier, reaction energy; kcal/mol)
N#CN1CCN1.O=C=C1C=NC1>>O=C1N=C(N2CCN2)N2C=C1C2  37.2  19.2
C=C(C)N=O.N=C1C=CC1Br>>CC1=NO[C@@]2(C=C[C@@H]2Br)NC1  16.4  -36.8
C=C1CC(O)O1.NC(=S)C1=CS1>>NC1=C2S[C@@H]2[C@]2(CS1)C[C@@H](O)O2  19.0  -42.0
C#CC1=C(C)OO1.SC#CC#CBr>>CC1=C(C2=CC(Br)=C=C=C2S)OO1  22.6  -61.3
C=C(C)N=O.N=C1C=CC1Br>>CC1=NO[C@@H]2[C@H](Br)C(=N)[C@@H]2C1  17.6  -49.3
N#CSNCl.N=CC=C=C=S>>N=CC1C#CSN=C1SNCl  30.0  9.2